Calculated reaction path (gas phase, electronic energies; machine-learned potential, ±0.6 kcal/mol)

C=CCOC/C(=C/C)CCl → C=C(CC)CCl.C=CC=O

Reactant (Å):
C 2.34 -0.86 -3.28
C 1.98 -0.32 -2.12
C 0.61 -0.42 -1.55
O 0.12 0.89 -1.32
C -1.09 0.90 -0.59
C -0.88 0.54 0.86
C -1.57 -0.44 1.45
C -1.46 -0.88 2.87
C 0.15 1.36 1.58
Cl 1.72 0.47 1.74
H 1.62 -1.39 -3.89
H 3.35 -0.78 -3.66
H 2.71 0.22 -1.52
H -0.05 -0.96 -2.23
H 0.65 -0.97 -0.60
H -1.46 1.92 -0.67
H -1.82 0.23 -1.04
H -2.29 -0.98 0.83
H -0.68 -0.35 3.41
H -2.41 -0.75 3.39
H -1.22 -1.94 2.91
H 0.39 2.26 1.03
H -0.15 1.61 2.59

Transition state (Å), 44.3 kcal/mol above it:
C 2.08 -1.93 -1.97
C 1.66 -0.77 -1.46
C 0.28 -0.31 -1.56
O 0.07 0.97 -1.59
C -1.27 1.52 -0.68
C -1.00 1.04 0.62
C -1.03 -0.38 0.71
C -0.58 -1.11 1.95
C -0.19 1.85 1.55
Cl 1.62 1.59 1.38
H 1.40 -2.59 -2.50
H 3.11 -2.25 -1.88
H 2.34 -0.10 -0.95
H -0.42 -0.95 -2.10
H -0.20 -0.66 -0.22
H -1.18 2.58 -0.88
H -2.07 1.04 -1.22
H -1.91 -0.82 0.23
H 0.38 -0.74 2.30
H -1.31 -0.97 2.75
H -0.49 -2.17 1.76
H -0.33 2.92 1.39
H -0.39 1.62 2.59

Product (Å), at -2.7 kcal/mol:
C 1.74 -1.05 -2.08
C 1.23 0.18 -2.19
C 0.14 0.45 -3.14
O -0.39 1.53 -3.27
C -1.24 1.27 -0.01
C -0.52 0.56 0.84
C -0.67 -0.93 1.00
C -0.99 -1.36 2.43
C 0.49 1.25 1.70
Cl 2.15 0.57 1.46
H 1.36 -1.85 -2.70
H 2.52 -1.28 -1.37
H 1.58 1.01 -1.58
H -0.18 -0.42 -3.74
H 0.25 -1.41 0.68
H -1.09 2.34 -0.14
H -2.00 0.81 -0.63
H -1.46 -1.27 0.33
H -0.18 -1.09 3.12
H -1.91 -0.89 2.79
H -1.12 -2.44 2.49
H 0.55 2.30 1.47
H 0.29 1.12 2.76

Changing bonds at start, saddle and product (Å; atoms numbered as listed): C3-H15 1.10, 1.47, 4.25; O4-C5 1.41, 1.70, 3.38; C7-H15 3.06, 1.28, 1.09


CC(=O)OC=N.[Cl-] → CC(=O)[O-].N=CCl (substitution at carbon)

Reactant (Å):
C 1.12 -0.10 1.21
N 2.05 -0.91 0.98
O 0.01 0.19 0.38
C -0.21 -0.39 -0.81
C -1.49 0.14 -1.40
O 0.49 -1.22 -1.34
H 1.01 0.54 2.09
H 1.92 -1.37 0.08
H -2.32 -0.14 -0.75
H -1.63 -0.28 -2.39
H -1.45 1.22 -1.43
Cl 0.11 2.09 3.56

Transition state (Å), 26.5 kcal/mol above it:
C -1.05 -0.11 -1.63
N -1.85 0.83 -1.41
O -0.07 -0.72 -0.23
C 0.40 0.16 0.58
C 1.03 -0.46 1.82
O 0.40 1.38 0.44
H -1.37 -1.11 -1.91
H -1.36 1.69 -1.16
H 0.31 -1.13 2.30
H 1.89 -1.06 1.53
H 1.34 0.31 2.51
Cl 0.52 0.16 -2.80

Product (Å), at 12.6 kcal/mol:
C -1.08 1.03 -1.84
N -2.15 1.66 -1.99
O -0.26 -1.05 0.13
C 0.48 -0.43 0.93
C 1.16 -1.29 2.01
O 0.74 0.79 0.93
H -0.82 0.33 -1.04
H -2.13 2.24 -2.83
H 0.44 -2.00 2.43
H 1.96 -1.87 1.55
H 1.58 -0.67 2.80
Cl 0.27 1.17 -3.02

Changing bonds at start, saddle and product (Å; atoms numbered as listed): C1-O3 1.42, 1.81, 2.98; C1-Cl12 3.37, 1.98, 1.79